Calculated reaction energies (electronic energies, gas phase; products apart; ±1.8 kJ/mol)

Start: CCSC(=N)Cl

| product | reaction energy (kJ/mol) | kind |
|---|---|---|
| CCSC#N.Cl | 31 | loss of hydrogen chloride |
| C=C.NC(=S)Cl | 81 | loss of ethylene |
| CCS.N#CCl | 99 |  |
| C=C.N=C(S)Cl | 120 | loss of ethylene |
| CCSCl.[C-]#[NH+] | 141 |  |